Calculated barriers for different R in [R]CC(=O)O with phosphine (gas phase, electronic energies; reactants and products apart; closed-shell steps only; lowest routes found; ±0.5 kcal/mol)

R = propargyl: C#CCCC(=O)O.P → C#CCCC=O.OP

| R | barrier (kcal/mol) | reaction energy (kcal/mol) |
|---|---|---|
| trimethylsilyl | 75.4 | 12.2 |
| cyclopropyl | 73.4 | 12.1 |
| methoxymethyl | 73.2 | 12.0 |
| methoxy | 72.1 | 11.3 |
| ethyl | 74.5 | 12.1 |
| dimethylphosphino | 74.1 | 11.4 |
| methylthio | 74.8 | 10.1 |
| fluoro | 73.8 | 10.4 |
| H | 74.9 | 12.1 |
| mercapto | 72.2 | 10.0 |
| methyl | 74.6 | 11.9 |
| propargyl | 76.6 | 11.8 |
| hydroxy | 74.3 | 10.9 |